Calculated reaction path (gas phase, no zero-point energy; machine-learned potential, ±0.5 kcal/mol)

CN(F)C1=NCCC1 → C=NC1=NCCC1.F (loss of hydrogen fluoride)

17
reactant, positions in Å
C -0.33 -2.10 1.58
N 0.52 -1.56 0.54
F 1.80 -1.35 1.14
C 0.11 -0.33 0.00
N -1.12 0.00 -0.03
C -1.23 1.21 -0.85
C 0.19 1.78 -0.98
C 1.09 0.57 -0.72
H -1.31 -2.26 1.13
H -0.43 -1.42 2.42
H 0.09 -3.05 1.90
H -1.64 0.92 -1.82
H -1.93 1.90 -0.40
H 0.38 2.25 -1.95
H 0.36 2.53 -0.21
H 1.97 0.78 -0.13
H 1.42 0.07 -1.64

17
transition state, 46.7 kcal/mol above the reactant
C -0.29 -2.04 1.61
N 0.47 -1.58 0.58
F 1.62 -0.65 1.89
C 0.07 -0.40 -0.04
N -1.17 -0.16 -0.22
C -1.26 1.01 -1.11
C 0.12 1.68 -1.08
C 1.05 0.52 -0.71
H -1.24 -1.54 1.78
H 0.53 -1.48 2.33
H -0.22 -3.10 1.78
H -1.53 0.65 -2.10
H -2.07 1.65 -0.76
H 0.38 2.15 -2.03
H 0.15 2.44 -0.31
H 1.86 0.78 -0.04
H 1.48 0.02 -1.58

17
product, -41.5 kcal/mol relative to the reactant
C -0.49 -1.98 1.65
N 0.32 -1.43 0.84
F 2.84 -2.15 0.47
C -0.13 -0.31 0.11
N -1.31 -0.22 -0.36
C -1.39 1.02 -1.14
C -0.12 1.84 -0.80
C 0.83 0.79 -0.24
H -1.50 -1.58 1.80
H 1.93 -1.93 0.61
H -0.17 -2.86 2.19
H -1.43 0.74 -2.20
H -2.31 1.54 -0.91
H 0.28 2.36 -1.66
H -0.36 2.58 -0.04
H 1.40 1.12 0.63
H 1.56 0.42 -0.97

Bond lengths, start to saddle to product (Å; atoms in order): C1–H10 1.09, 1.23, 2.64; N2–F3 1.43, 1.97, 2.65; F3–H10 2.57, 1.44, 0.95


O[C@@H]1CN[C@H]1Cl → Cl.OC1C=NC1 (loss of hydrogen chloride)

12
reactant, positions in Å
O -0.84 0.16 -1.70
C -0.28 -0.46 -0.57
C -0.93 0.09 0.71
N 0.25 0.96 0.89
C 1.02 0.19 -0.05
Cl 2.10 -1.06 0.70
H -0.39 -0.18 -2.48
H -0.24 -1.54 -0.67
H -1.06 -0.67 1.49
H -1.86 0.63 0.55
H 0.63 1.08 1.81
H 1.65 0.75 -0.73

12
transition state, 28.1 kcal/mol above the reactant
O -1.05 0.07 -1.86
C -0.39 -0.38 -0.72
C -1.02 0.08 0.63
N 0.29 0.70 0.89
C 0.84 0.38 -0.23
Cl 2.75 -0.56 1.54
H -0.81 -0.48 -2.61
H -0.18 -1.45 -0.72
H -1.27 -0.70 1.34
H -1.81 0.81 0.51
H 0.84 0.89 1.74
H 1.84 0.59 -0.55

12
product, +10.6 kcal/mol relative to the reactant
O -1.23 0.19 -1.94
C -0.50 -0.50 -0.95
C -0.91 -0.15 0.49
N 0.50 0.28 0.74
C 0.82 0.07 -0.49
Cl 2.34 1.06 3.15
H -1.01 -0.17 -2.80
H -0.46 -1.57 -1.15
H -1.24 -0.95 1.14
H -1.59 0.70 0.55
H 1.54 0.75 2.16
H 1.79 0.25 -0.94

Bond lengths, start to saddle to product (Å; atoms in order): N4–H11 1.01, 1.02, 1.81; C5–Cl6 1.82, 2.77, 4.06; Cl6–H11 2.82, 2.41, 1.31